Calculated reactions, lowest barriers found (electronic energies, gas phase; products apart; closed-shell steps only)

{"reactant": "C=NC(CC)O/C(C)=C(/C)O", "reactions_ev": [{"product": "CC/C=N/CC(C)(O)C(C)=O", "barrier": 1.33, "reaction_energy": -1.0, "error": 0.03, "type": "[3,3] sigmatropic shift"}, {"product": "C=C=C(C)OC(CC)N=C.O", "barrier": 3.69, "reaction_energy": 1.31, "error": 0.03, "type": "loss of water"}]}

* * *

{"reactant": "CCN(O)/C(C#N)=C(/C)O", "reactions_ev": [{"product": "CC/N=C(\\C#N)C(C)=O.O", "barrier": 0.99, "reaction_energy": -1.14, "error": 0.03, "type": "loss of water"}, {"product": "C/C=N\\O.CC(O)=C=C=N", "barrier": 3.31, "reaction_energy": 1.91, "error": 0.03}]}

* * *

{"reactant": "CC[C@]1(NC)[C@H](C)[Si@H]1C", "reactions_ev": [{"product": "CC/C(=[NH+]\\C)C(C)[SiH-]C", "barrier": 2.03, "reaction_energy": 0.57, "error": 0.09, "type": "ring opening"}]}

* * *

{"reactant": "C=C1N=C[C@H](C)[C@H]1F", "reactions_ev": [{"product": "CC1=CN=C(C)C1F", "barrier": 3.09, "reaction_energy": -0.02, "error": 0.02, "type": "[1,5] hydrogen shift"}]}